Easiest reactions found, calculated (gas phase, no zero-point energy; relative to separate molecules; ±3 kJ/mol)

reaction, reaction energy, barrier (kJ/mol)
Fc1ccc(C2CN2)cc1.c1c[nH]cn1 >> F[C@@]12C=C[C@@]([C@H]3CN3)(C=C1)[C@@H]1NC=N[C@@H]12  70  175
Fc1ccc(C2CN2)cc1.c1c[nH]cn1 >> Fc1ccc([C@H]2N[C@@H]2[C@H]2N=CCN2)cc1  10  313
COC(=O)C1CN1.c1c[nH]cn1 >> CO[C@](O)([C@@H]1C=NC=N1)[C@@H]1CN1  81  186
COC(=O)C1CN1.c1c[nH]cn1 >> CO[C@]1([C@@H]2CN2)O[C@@H]2N=C[C@H]1N2  122  189
COC(=O)C1CN1.c1c[nH]cn1 >> CO[C@](O)([C@H]1C=NC=N1)[C@H]1CN1  70  198
COC(=O)C1CN1.c1c[nH]cn1 >> COC(=O)[C@H]1CN1[C@H]1CN=CN1  8  264
O=C(O)C1CN1.c1c[nH]cn1 >> O=C(O[C@H]1CN=CN1)[C@H]1CN1  10  147
O=C(O)C1CN1.c1c[nH]cn1 >> O/C(OC1CNC=N1)=C1\CN1  192  300
N#CCC1CN1.c1c[nH]cn1 >> N=C(C[C@H]1CN1)[C@@H]1C=NC=N1  37  188
N#CCC1CN1.c1c[nH]cn1 >> C(=C[C@H]1CN1)=N[C@H]1CNC=N1  112  230
N#CCC1CN1.c1c[nH]cn1 >> C(=C[C@H]1CN1)=N[C@@H]1CNC=N1  111  232
N#CCC1CN1.c1c[nH]cn1 >> N=C(CC1CN1)n1ccnc1  -31  241
N#CCC1CN1.c1c[nH]cn1 >> N#C[C@@H]([C@H]1C=NCN1)[C@@H]1CN1  23  272
O=C(O)CC1CN1.c1c[nH]cn1 >> O=C(C[C@H]1CN1)O[C@@H]1CN=CN1  15  138
O=C(O)CC1CN1.c1c[nH]cn1 >> O=C(C[C@H]1CN1)O[C@H]1CN=CN1  13  145
O=C(O)CC1CN1.c1c[nH]cn1 >> O=C(O)C[C@H]1N[C@H]1[C@@H]1C=NCN1  13  306
C=CC(=C)C.FC1CN1 >> CC(C)=CCN1CC1F  -72  176
C=CC(=C)C.FC1CN1 >> C/C=C(/C)CN1CC1F  -71  195
C=CC(=C)C.FC1CN1 >> C=CC(C)(C)N1CC1F  -71  233
C=CC(=C)C.FC1CN1 >> C/C=C(/C)CC1(F)CN1  -108  237
C=CC(=C)C.FC1CN1 >> CC(C)=CC[C@H]1N[C@H]1F  -101  239
C=CC(=C)C.FC1CN1 >> C/C=C(/C)C[C@H]1N[C@H]1F  -99  243